[R]C(C=C)NC=C: calculated barriers for 22 substituents R (electronic energies, gas phase; closed-shell steps only; lowest routes found; ±0.6 kcal/mol)

R = 2-oxopropyl: C=CNC(C=C)CC(C)=O → CC(=O)C[C@@H]1N=CC[C@@H]1C

barrier, reaction energy (kcal/mol)
R = 2-oxopropyl, 70.5, -25.5
R = vinyl, 71.1, -24.8
R = methylsulfonyl, 71.2, -22.9
R = methylthio, 71.5, -24.6
R = methoxy, 71.9, -24.2
R = benzyl, 72.1, -23.7
R = cyclobutyl, 72.1, -24.0
R = cyano, 72.2, -25.3
R = methyl, 72.2, -24.2
R = propargyl, 72.2, -24.5
R = 4-pyridyl, 72.3, -25.5
R = isopropenyl, 72.6, -24.0
R = cyanomethyl, 73.6, -25.0
R = 2-hydroxyethyl, 73.8, -23.4
R = 4-methylphenyl, 74.0, -25.1
R = carboxy, 74.0, -22.2
R = mercapto, 74.0, -23.5
R = methoxycarbonyl, 74.1, -22.2
R = amino, 74.7, -25.1
R = cyclopropyl, 74.9, -24.2
R = chloro, 75.2, -22.2
R = dimethylamino, 76.5, -23.3